Calculated reactions, lowest barriers found (gas phase, electronic energies; products apart; closed-shell steps only; from a machine-learned potential)

Start: COC1(O)CNC=C1C

| product | barrier (kcal/mol) | reaction energy (kcal/mol) |
|---|---|---|
| CC1=CNCC1=O.CO | 38 ± 1 | 2 ± 1 |
| C=O.CC1=C(O)CNC1 | 50 ± 1 | 20 ± 1 |
| CO[C@]1([O-])C[NH+]=C[C@@H]1C | 53 ± 1 | 35 ± 1 |
| CC1=C(O)CN=C1.CO | 56 ± 1 | 12 ± 1 |
| COC1=C(C)C=NC1.O | 57 ± 1 | 8 ± 1 |
| C=[NH+][CH-]/C(C)=C(\O)OC | 59 ± 1 | 43 ± 1 |

* * *

Start: C=CC(C)(N)CCS

| product | barrier (kcal/mol) | reaction energy (kcal/mol) |
|---|---|---|
| C[C@H]1SCC[C@]1(C)N | 54 ± 1 | -22 ± 1 |
| C=[C-]C(C)([NH3+])CCS | 68 ± 1 | 66 ± 1 |
| C=C/C(C)=C/CS.N | 75 ± 1 | 11 ± 1 |
| C=CC(=C)CCS.N | 78 ± 1 | 12 ± 1 |
| C[C@H]1N[C@]1(C)CCS | 80 ± 1 | 8 ± 1 |
| C=CC(C)(C)N.C=S | 83 ± 1 | 25 ± 1 |
| C[C@H]1C[C@]1(N)CCS | 84 ± 2 | 5 ± 1 |
| C=CC(C)=N.CCS | 100 ± 1 | 13 ± 1 |

* * *

Start: Nc1ccc(PCC=O)cc1

| product | barrier (kcal/mol) | reaction energy (kcal/mol) |
|---|---|---|
| Nc1ccc(P2CC2O)cc1 | 54 ± 2 | 10 ± 1 |
| C=O.C=Pc1ccc(N)cc1 | 59 ± 2 | 31 ± 1 |
| NC1=CC/C(=P/CC=O)C=C1 | 71 ± 1 | 29 ± 1 |
| N=C1C=CC(PCC=O)=CC1 | 82 ± 1 | 28 ± 1 |

* * *

Start: CP[N+](=O)[O-]

| product | barrier (kcal/mol) | reaction energy (kcal/mol) |
|---|---|---|
| CPON=O | 31 ± 1 | -8 ± 1 |
| C=P.O=NO | 40 ± 1 | 26 ± 1 |
| C/P=[N+](\[O-])O | 46 ± 1 | 7 ± 1 |
| CO[N+]([O-])=P | 86 ± 1 | 24 ± 1 |

* * *

Start: C#CCNC(CCO)NC

| product | barrier (kcal/mol) | reaction energy (kcal/mol) |
|---|---|---|
| C#CCN.C/N=C/CCO | 62 ± 1 | 8 ± 1 |
| C#CCN.CN/C=C/CO | 66 ± 1 | 13 ± 1 |

* * *

Start: C[C@H](S)[C@]1(CC(=S)S)C=CO1

| product | barrier (kcal/mol) | reaction energy (kcal/mol) |
|---|---|---|
| CC1[SH+]C1(/C=C\[O-])CC(=S)S | 28 ± 1 | 24 ± 1 |
| CC(S)/C(=C/C=O)CC(=S)S | 31 ± 1 | -20 ± 1 |
| CC(S)/C(=C\C=O)CC(=S)S | 33 ± 1 | -19 ± 1 |
| C[C@H](S)[C@]12CC(=S)S[C@H](C1)O2 | 36 ± 1 | -21 ± 1 |
| C#C.CC(S)C(=O)CC(=S)S | 82 ± 1 | 17 ± 1 |

* * *

Start: C=CC/C=C/C=[OH+]

| product | barrier (kcal/mol) | reaction energy (kcal/mol) |
|---|---|---|
| [CH2+]/C=C\C/C=C\O | 25 ± 1 | 18 ± 1 |

* * *

Start: CCC(/C=C/N)CBr

| product | barrier (kcal/mol) | reaction energy (kcal/mol) |
|---|---|---|
| Br.C=C(/C=C/N)CC | 55 ± 1 | 16 ± 1 |
| CCC(CBr)CC=N | 67 ± 1 | 0 ± 1 |
| C=C.NC/C=C/CBr | 67 ± 1 | 32 ± 1 |
| CCC(/[C-]=C/[NH3+])CBr | 74 ± 1 | 69 ± 1 |
| CC[C@H](CBr)[C@@H]1CN1 | 81 ± 1 | 16 ± 1 |
| CC/C(=C/C=N)CBr.[H][H] | 91 ± 1 | 32 ± 1 |